Calculated reaction energies (gas phase, no zero-point energy; reactants and products apart; closed-shell steps only; from a machine-learned potential)

CP1C=C[CH:1]1F.c1cnn([CH:3]=[CH2:2])n1>>CP1C=C[C@:1]1(F)[C@H:3](n1nccn1)[CH3:2]
broken C1–H4; formed C1–C3, H4–C2
reaction energy -118 ± 4 kJ/mol

---

N[C@@:1](CBr)([F:2])[C@H:3]1CC1=O>>N/[C:1](CBr)=[C:3]1\CC1=O.[FH:2]
broken C1–F2, C3–H4; formed F2–H4
reaction energy 79 ± 3 kJ/mol

N[C@:1]([C@H]1CC1=O)([F:2])[CH2:3]Br>>N/[C:1](C1CC1=O)=[CH:3]\Br.[FH:2]
broken C1–F2, C3–H4; formed F2–H4
reaction energy 68 ± 3 kJ/mol

O=C1C[C@@H]1[C@@:2](CBr)([NH2:1])[F:3]>>O=C1CC1[C:2](CBr)=[NH:1].[FH:3]
broken N1–H4, C2–F3; formed F3–H4
reaction energy 62 ± 3 kJ/mol

F[C@:2](CBr)([NH2:1])[C@H:3]1CC1=[O:4]>>C1C([OH:4])=[CH:3]1.F[C:2](CBr)=[NH:1]
broken N1–H5, C2–C3; formed O4–H5
reaction energy 187 ± 3 kJ/mol

O=[C:3]1[C@@H]([C@@](F)(CBr)[NH2:1])[CH2:2]1>>O=[C:3]1[C@H]([CH3:2])[C@@](F)(CBr)[NH:1]1
broken N1–H4, C2–C3; formed N1–C3, C2–H4
reaction energy -137 ± 3 kJ/mol

---

CCC(=[CH2:1])[CH:2](C)[C:3](=O)[OH:4]>>CC/C([CH3:1])=[CH:2]\C.O=[C:3]=[O:4]
broken C2–C3, O4–H5; formed C1–H5
reaction energy -25 ± 2 kJ/mol

CC(C(=[CH2:1])[CH2:2]C)[C:3](O)=[O:4]>>CC1/C(=[CH:2]/C)[CH2:1][C:3]1(O)[OH:4]
broken C2–H5; formed C1–C3, O4–H5
reaction energy 114 ± 2 kJ/mol

CC[C:2](C(C)C(=O)[OH:3])=[CH2:1]>>CC[C@@H:2]1[C@@H](C)C(=O)[O:3][CH2:1]1
broken O3–H4; formed C1–O3, C2–H4
reaction energy -34 ± 2 kJ/mol

C=C(CC)[CH:1](C)C(O)=[O:2]>>C=C(CC)[C:1](C)=C(O)[OH:2]
broken C1–H3; formed O2–H3
reaction energy 92 ± 2 kJ/mol

CC[C:2](C(C)[C:3](O)=[O:4])=[CH2:1]>>CC[C@:2]12[C@@H](C)[C@@:3]1(O)[O:4][CH2:1]2
formed C1–O4, C2–C3
reaction energy 208 ± 2 kJ/mol

CCC(=[CH2:1])[CH:2](C)[C:3](O)=[O:4]>>CCC1=[C:2](C)[CH:3](O)[O:4][CH2:1]1
broken C2–H5; formed C1–O4, C3–H5
reaction energy 64 ± 2 kJ/mol

---

CCN1N[N:2]=[C:1]1CC.Cl/[CH:3]=C1/SC[CH2:4]1>>CCN1N[NH:2][C@:1]1(CC)[C@@H:3](Cl)C1=[CH:4]CS1
broken C4–H5; formed C1–C3, N2–H5
reaction energy -8 ± 4 kJ/mol